Lowest calculated barriers found (gas phase, no zero-point energy; relative to separate molecules; products apart, ions in contact; closed-shell steps only)

CC1(C)C=C(F)C1

| product | barrier (kcal/mol) | reaction energy (kcal/mol) | kind |
|---|---|---|---|
| C=C(F)C=C(C)C | 37.3 ± 0.5 | -9.4 ± 0.5 | ring opening |
| C[C@]12C[C@H](F)[C@H]1C2 | 85.2 ± 0.5 | 5.8 ± 0.5 |  |
| CC1(C)[C@H]2[C@@H](F)[C@H]21 | 85.4 ± 0.5 | 19.9 ± 0.5 |  |
| C#CCC(=C)C.F | 91.9 ± 0.5 | 20.6 ± 0.5 | loss of hydrogen fluoride |
| C.CC1=CC(F)=C1 | 98.2 ± 2.1 | 56.6 ± 0.5 | loss of methane |
| CC1(C)C=C1CF | 98.8 ± 0.5 | 27.6 ± 0.5 |  |
| CC1(C)C/C1=C\F | 100.4 ± 0.5 | 12.3 ± 0.5 |  |

---

COC=[OH+]

| product | barrier (kcal/mol) | reaction energy (kcal/mol) | kind |
|---|---|---|---|
| C[OH+]C=O | 52.2 ± 0.2 | 21.3 ± 0.2 | [1,3] shift of a group |
| C=[O+]CO | 68.7 ± 0.2 | 21.8 ± 0.2 | [1,3] hydrogen shift |
| C.O=C=[OH+] | 74.2 ± 0.2 | 31.7 ± 0.2 | loss of methane |
| C[OH+][C]O | 89.8 ± 0.2 | 57.4 ± 0.2 | [1,2] hydrogen shift |
| COC#[O+].[H][H] | 93.6 ± 0.2 | 44.6 ± 0.2 | loss of hydrogen |
| CO[C][OH2+] | 94.0 ± 0.2 | 58.3 ± 0.2 | [1,2] hydrogen shift |

---

C[C@H]1[C@@H](S)CC[C@@]1(C)O

| product | barrier (kcal/mol) | reaction energy (kcal/mol) | kind |
|---|---|---|---|
| C=C1CC[C@H](S)[C@@H]1C.O | 68.2 ± 0.6 | 14.9 ± 0.6 | loss of water |
| CCC(C)(O)CCC=S | 73.2 ± 0.6 | 16.1 ± 0.6 |  |
| CC[C@@](C)(O)[C@@H](C)C=S | 77.7 ± 0.6 | 16.4 ± 0.6 |  |
| CC[C@H](S)[C@H](C)C(C)=O | 82.7 ± 0.6 | 3.6 ± 0.6 |  |
| CCC(S)CCC(C)=O | 85.6 ± 0.6 | 2.9 ± 0.6 |  |
| C.C[C@@H]1C(=O)CC[C@@H]1S | 88.9 ± 0.6 | 6.5 ± 0.6 | loss of methane |

---

CC/C(C)=C(\O)C(C)C#CN

| product | barrier (kcal/mol) | reaction energy (kcal/mol) | kind |
|---|---|---|---|
| CC[C@H](C)C(=O)[C@H](C)C#CN | 65.0 ± 0.8 | -11.1 ± 0.8 | [1,3] hydrogen shift |
| CCC(C)=C=C(C)C#CN.O | 82.1 ± 0.8 | 24.5 ± 0.8 | loss of water |

---

CC#CSNS

| product | barrier (kcal/mol) | reaction energy (kcal/mol) | kind |
|---|---|---|---|
| CC1[C]SNS1 | 23.1 ± 0.4 | 2.3 ± 0.4 |  |
| CC#C[S-].N=[SH+] | 42.0 ± 2.0 | 39.7 ± 2.0 | dissociation |
| C/C=[C-]\[S+]=N\S | 58.8 ± 0.5 | 24.4 ± 0.5 | [1,4] hydrogen shift |

---

C/C=C(/CC)OC#N

| product | barrier (kcal/mol) | reaction energy (kcal/mol) | kind |
|---|---|---|---|
| CC=C=CC.N=C=O | 46.0 ± 0.6 | 5.1 ± 0.6 | loss of isocyanic acid |
| C/C=C(/CC)N=C=O | 58.0 ± 0.6 | -28.6 ± 0.6 | [1,3] shift of a group |
| C#N.C=CC(=O)CC | 58.2 ± 0.6 | 0.0 ± 0.6 | loss of hydrogen cyanide |
| CC=C=CC.N#CO | 61.6 ± 0.6 | 29.8 ± 0.6 |  |
| CC#CCC.N=C=O | 67.3 ± 0.6 | 3.0 ± 0.6 | loss of isocyanic acid |

---

O=C(F)CO.[CH2-][S+](C)C

| product | barrier (kcal/mol) | reaction energy (kcal/mol) | kind |
|---|---|---|---|
| C[S+](C)C.O=C(F)C[O-] | -4.1 ± 0.6 | -5.4 ± 0.6 | hydrogen transfer between molecules |
| C[S+](C)CCC(=O)F.[OH-] | 67.1 ± 0.6 | -10.7 ± 0.6 | substitution at carbon |

---

C=C(Br)C(C)(S)S

| product | barrier (kcal/mol) | reaction energy (kcal/mol) | kind |
|---|---|---|---|
| C=C(Br)C(C)=S.S | 42.9 ± 0.5 | 13.8 ± 0.5 | loss of hydrogen sulfide |
| C[C@]1(S)S[C@]1(C)Br | 51.1 ± 0.5 | -6.5 ± 0.5 |  |
| C=C(S)C(=C)Br.S | 62.8 ± 2.1 | 18.4 ± 0.5 | loss of hydrogen sulfide |

---

CCCC1=NOCC=C1F

| product | barrier (kcal/mol) | reaction energy (kcal/mol) | kind |
|---|---|---|---|
| C=C/C(F)=C(/CCC)N=O | 31.8 ± 0.7 | 16.0 ± 0.7 | ring opening |
| CCCC1=C(F)C=CON1 | 49.8 ± 0.7 | 9.9 ± 0.7 | [1,5] hydrogen shift |
| CCCC1=C(F)CC2ON12 | 67.8 ± 0.7 | 11.4 ± 0.7 |  |
| C[C@H]1CC2=NOCC[C@]21F | 106.3 ± 0.9 | 5.3 ± 0.7 |  |

---

CN1O[C@H](Br)S[C@@](C)(Br)[SiH2]1

| product | barrier (kcal/mol) | reaction energy (kcal/mol) | kind |
|---|---|---|---|
| C[C@@H]1S[C@@H](Br)ON(C)[Si@@H]1Br | 30.9 ± 0.8 | -39.9 ± 0.7 |  |
| CN[Si@@H]1O[C@H](Br)S[C@@]1(C)Br | 37.1 ± 0.8 | -80.8 ± 0.7 |  |
| C=N[SiH2][C@](C)(Br)S[C@H](O)Br | 51.2 ± 0.7 | -26.0 ± 0.7 |  |
| C[NH+]1O[C-](Br)SC(C)(Br)[SiH2]1 | 56.2 ± 0.7 | 54.7 ± 0.7 | hydrogen shift |

---

CNCC(=N)C(C)NC

| product | barrier (kcal/mol) | reaction energy (kcal/mol) | kind |
|---|---|---|---|
| CN/C=C(/N)C(C)NC | 69.4 ± 0.6 | 1.1 ± 0.6 | [1,3] hydrogen shift |
| CCNC.CNCC#N | 85.3 ± 0.6 | 8.6 ± 0.6 |  |
| C=NC.CNC(C)C=N | 105.9 ± 0.7 | 22.6 ± 0.6 |  |

---

N#C/N=C/CN.N=C(O)C(=O)Cl

| product | barrier (kcal/mol) | reaction energy (kcal/mol) | kind |
|---|---|---|---|
| N=C=NC(CN)NC(=O)C(=O)Cl | 8.0 ± 0.8 | -29.9 ± 0.8 | addition |
| N#C/N=C/CNC(O)(Cl)C(=N)O | 29.0 ± 0.8 | -8.9 ± 0.8 | addition |
| N#C/N=C/CNC(N)(O)C(=O)Cl | 42.1 ± 0.8 | -12.8 ± 0.8 | addition |